Loss of formaldehyde: 5 computed examples (gas phase, no zero-point energy; relative to the pair in contact; closed-shell steps only; from a machine-learned potential, ±0.8 kcal/mol)

barrier in kcal/mol
- CC(=O)OCOC(F)(F)F.[Cl-] → C=O.CC(=O)Cl.[O-]C(F)(F)F: 26.2
- CC(=O)OCO.[Cl-] → C=O.CC(=O)O.[Cl-]: 30.2
- COC(=O)CC1CC1.O=[N+]=O → C=O.O=[NH+][O-].[O+]#CCC1CC1: 32.2
- CC(=O)OCOC(C)=O.[Br-] → C=O.CC(=O)Br.CC(=O)[O-]: 40.2
- C=C[O-].COCOC(C)=O → C=COC.C=O.CC(=O)[O-]: 68.8